Calculated reactions, lowest barriers found (gas phase, no zero-point energy; relative to separate molecules; closed-shell steps only)

**CC1=C(N=S)N(C)O1.C[C@@H]1C[C@@]1(F)S**

| product | barrier (kcal/mol) | reaction energy (kcal/mol) | kind |
|---|---|---|---|
| C[C@@H]1C[C@@]1(F)SS/N=C1\[C@@H](C)ON1C | 21.8 ± 2.2 | -40.3 ± 2.2 | addition |
| CC1=C(/N=S2/CC(F)(S)C2C)N(C)O1 | 36.7 ± 2.2 | -9.8 ± 2.2 |  |
| CN1O[C@@](C)(C[C@@H]2C[C@@]2(F)S)/C1=N\S | 36.9 ± 2.2 | -36.4 ± 2.2 | addition |
| C[C@@H]1[C@@H](S/N=C2\[C@@H](C)ON2C)[C@@]1(F)S | 38.7 ± 2.2 | -34.5 ± 2.2 | addition |
| CN1O[C@@](C)([C@@]2(C)C[C@@]2(F)S)/C1=N\S | 40.9 ± 2.3 | -35.5 ± 2.2 | addition |

---

**C[C@@H]1C(O)=CC[C@@H]1N**

| product | barrier (kcal/mol) | reaction energy (kcal/mol) | kind |
|---|---|---|---|
| C[C@@H]1C(=O)CC[C@@H]1N | 63.7 ± 0.6 | -13.2 ± 0.6 | [1,3] hydrogen shift |
| C/C=C(\O)CCC=N | 74.2 ± 2.1 | 11.0 ± 0.6 |  |
| C=C[C@H](O)[C@@H](C)C=N | 75.0 ± 0.6 | 17.9 ± 0.6 |  |
| C[C@H]1[C@@H]2CC[C@@]1(O)N2 | 78.7 ± 0.6 | 11.8 ± 0.6 |  |
| CCC(N)CC=C=O | 83.7 ± 0.6 | 10.7 ± 0.6 |  |
| N[C@H]1CC[C@@]2(O)C[C@@H]12 | 87.8 ± 2.1 | 10.4 ± 0.6 |  |
| C/C=C(/O)C(C)C=N | 96.3 ± 0.6 | 12.8 ± 0.6 |  |
| CC/C(O)=C\CC=N | 98.1 ± 0.6 | 11.8 ± 0.6 |  |

---

**CC1O[SiH2]OCC1=S**

| product | barrier (kcal/mol) | reaction energy (kcal/mol) | kind |
|---|---|---|---|
| C[C@@H]1O[SiH]=[O+]C[C@@H]1[S-] | 46.8 ± 0.6 | 46.2 ± 0.6 | hydrogen shift |
| CC1O[SiH2]OC=C1S | 55.9 ± 0.6 | -2.4 ± 0.6 | [1,3] hydrogen shift |
| CC1=C(S)CO[SiH2]O1 | 61.5 ± 0.6 | -3.3 ± 0.6 | [1,3] hydrogen shift |
| C=CC(=S)CO[SiH2]O | 66.8 ± 0.6 | 5.9 ± 0.6 |  |

---

**CC(C)C1CSC(=O)C1**

| product | barrier (kcal/mol) | reaction energy (kcal/mol) | kind |
|---|---|---|---|
| CC(C)C(C=C=O)CS | 69.8 ± 0.7 | 32.8 ± 0.6 |  |
| CC(C)C1C=C(O)SC1 | 76.3 ± 0.6 | 21.1 ± 0.6 | [1,3] hydrogen shift |
| CC(C)C(C=S)CC=O | 77.1 ± 0.6 | 32.3 ± 0.6 |  |
| C=C(CC(=O)S)C(C)C | 81.8 ± 2.1 | 22.0 ± 0.6 |  |
| C[C@@H]1C[C@]2(O)C[C@H]1CS2 | 89.0 ± 0.7 | 8.2 ± 0.6 |  |